Retro-[2+2] cycloaddition, calculated barrier and reaction energy (electronic energies, gas phase; products apart; closed-shell steps only)

(barrier, reaction energy; kcal/mol)
CN[C@@H]1SC[C@H]1C>>C=CC.CNC=S  58.9 ± 0.6  11.4 ± 0.5
O=C1SNC1=S>>N=C=S.O=C=S  39.9 ± 2.1  -34.0 ± 0.4
C[C@@H](P)[C@]1(N)CCO1>>C=C(N)C(C)P.C=O  42.9 ± 0.6  15.8 ± 0.6
C[C@@H]1C[C@](C)(N)[C@H]1CO>>C/C=C/CO.C=C(C)N  65.0 ± 2.1  17.8 ± 0.6
C[C@@H]1C[C@@]12COC2=O>>C=O.CC1CC1=C=O  64.1 ± 0.3  45.5 ± 0.3
C[C@@H]1C[C@](C)(N)[C@H]1CO>>C/C(N)=C\CO.C=CC  71.8 ± 2.1  19.4 ± 0.6